Lowest calculated barriers found (electronic energies, gas phase; relative to separate molecules; products apart, ions in contact; ±0.6 kcal/mol)

reaction, barrier, reaction energy (kcal/mol)
[CH2-][S+](C)C.c1cc[nH]c1>>C[S+](C)C.c1cc[n-]c1  2.9  -2.3
[CH2-][S+](C)C.c1cc[nH]c1>>[CH2-][S+](C)CC1C=CCN1  69.2  3.8
CCC(CO)C(C)=N>>C=O.CC/C=C(\C)N  33.8  23.7
CCC(CO)C(C)=N>>C/C(N)=C/CO.C=C  57.1  27.5
CCC(CO)C(C)=N>>CC/C(CO)=C(\C)N  58.7  2.6
CCC(CO)C(C)=N>>C=O.CCCC(C)=N  92.9  19.4
CCC(CO)C(C)=N>>C.CCC(C#N)CO  104.9  2.9
CCC(CO)C(C)=N>>CCC1CO1.C[C]N  106.2  72.3